Computed reactions and barriers (gas phase, no zero-point energy; products apart; from a machine-learned potential)

COC([O:3][CH:2](SN)[CH2:1]C)=[O:4] → C/[CH:1]=[CH:2]\SN.COC(=[O:3])[OH:4] (fragmentation): broken C1–H5, C2–O3; formed O4–H5; reaction energy 15.0 ± 0.7 kcal/mol, activation energy 40.6 ± 0.7 kcal/mol

COC(=O)[O:3][CH:2](SN)[CH2:1]C → C/[CH:1]=[CH:2]/SN.COC(=O)[OH:3] (fragmentation): broken C1–H4, C2–O3; formed O3–H4; reaction energy 15.2 ± 0.7 kcal/mol, activation energy 50.4 ± 0.7 kcal/mol

CCC(O[C:1](=O)[O:2]C)S[NH2:3] → CCC1O[C:1](=O)[NH:3]S1.C[OH:2] (loss of methanol): broken C1–O2, N3–H4; formed C1–N3, O2–H4; reaction energy 15.3 ± 0.7 kcal/mol, activation energy 55.9 ± 0.7 kcal/mol

COC(=O)O[CH:2]([CH2:1]C)[S:3]N → COC(=O)O/[CH:2]=[CH:1]/C.N[SH:3] (fragmentation): broken C1–H4, C2–S3; formed S3–H4; reaction energy 26.3 ± 0.7 kcal/mol, activation energy 74.0 ± 2.1 kcal/mol

CO[C:2](OC(C[CH3:1])SN)=[O:3] → CO[C@:2]1([OH:3])O[C@H](SN)C[CH2:1]1 (rearrangement): broken C1–H4; formed C1–C2, O3–H4; reaction energy 13.0 ± 0.7 kcal/mol, activation energy 89.6 ± 0.7 kcal/mol